Computed barriers and reaction energies (electronic energies, gas phase; reactants and products apart; closed-shell steps only)

reactant: CC1NCN1[PH2:1].OC[C:2]1=[CH:3]NC1
product: C[C@H]1NCN1[PH:1][C@H:3]1NC[C@@H:2]1CO
bonds: broken P1–H4; formed P1–C3, H4–C2
barrier: 119 ± 4 kJ/mol
reaction energy: -140 ± 4 kJ/mol

reactant: CC1NCN1[PH2:1].OC[C:2]1=[CH:3]NC1
product: CC1NCN1[PH:1][C:2]1(CO)CN[CH2:3]1
bonds: broken P1–H4; formed P1–C2, H4–C3
barrier: 126 ± 4 kJ/mol
reaction energy: -135 ± 4 kJ/mol

reactant: CSC(C)CC(=[CH2:1])[OH:2]
product: CSC(C)CC([CH3:1])=[O:2]
bonds: broken O2–H3; formed C1–H3
barrier: 242 ± 2 kJ/mol
reaction energy: -47 ± 2 kJ/mol

reactant: C=[C:1]([OH:2])[CH2:3]C(C)SC
product: C=[C:1]=[CH:3]C(C)SC.[OH2:2]
bonds: broken C1–O2, C3–H4; formed O2–H4
barrier: 342 ± 2 kJ/mol
reaction energy: +120 ± 2 kJ/mol

reactant: C=C(CC(C)[S:2][CH3:3])[OH:1]
product: C=C(CC(C)[SH:2])[O:1][CH3:3]
bonds: broken O1–H4, S2–C3; formed O1–C3, S2–H4
barrier: 349 ± 2 kJ/mol
reaction energy: +37 ± 2 kJ/mol

reactant: C=[C:1]([OH:2])[CH2:3]C(C)SC
product: C=[C:1]=[O:2].CSC(C)[CH3:3]
bonds: broken C1–C3, O2–H4; formed C3–H4
barrier: 378 ± 2 kJ/mol
reaction energy: +70 ± 2 kJ/mol

reactant: C[N:1]1CC(F)(Cl)S[NH:3][CH2:2]1
product: C[NH:1]CC(F)(Cl)S[N:3]=[CH2:2]
bonds: broken N1–C2, N3–H4; formed N1–H4
barrier: 222 ± 3 kJ/mol
reaction energy: +73 ± 3 kJ/mol

reactant: CN1C[NH:1][S:2][C:3](F)(Cl)C1
product: CN1C[NH+:1]([S-:2])[C:3](F)(Cl)C1
bonds: broken S2–C3; formed N1–C3
barrier: 252 ± 9 kJ/mol
reaction energy: +103 ± 3 kJ/mol

reactant: CN1CC(F)(Cl)[S:3][NH:2][CH2:1]1
product: CN(CC(F)(Cl)[SH:3])[CH:1]=[NH:2]
bonds: broken C1–H4, N2–S3; formed S3–H4
barrier: 311 ± 9 kJ/mol
reaction energy: -9 ± 3 kJ/mol

reactant: CP/C=C(\C)[C:1](CO)([OH:2])[OH:3]
product: CP/C=C(\C)[C:1](CO)=[O:2].[OH2:3]
bonds: broken C1–O3, O2–H4; formed O3–H4
barrier: 186 ± 3 kJ/mol
reaction energy: +28 ± 3 kJ/mol

reactant: CP/[CH:1]=C(\C)[C:2](O)(O)[CH2:3][OH:4]
product: CP[CH2:1]C(C)=[C:2](O)O.[CH2:3]=[O:4]
bonds: broken C2–C3, O4–H5; formed C1–H5
barrier: 203 ± 3 kJ/mol
reaction energy: +93 ± 3 kJ/mol

reactant: CP/[CH:1]=[C:2](\C)C(O)(O)C[OH:3]
product: CP[C@@H:1]1[C@@H:2](C)C(O)(O)C[O:3]1
bonds: broken O3–H4; formed C1–O3, C2–H4
barrier: 340 ± 3 kJ/mol
reaction energy: -14 ± 3 kJ/mol